Isomers by computed energy, kcal/mol (gas phase, electronic energies; best shapes found; from a machine-learned potential, ±0.7 kcal/mol)

C/C(=C\F)C(C#N)CN  0.0
C/C(CCN)=C(\F)C#N  0.6
CC1=C(F)C(=N)C1CN  18.1
CC(/C=C/N)C(F)=C=N  30.5
CC1=C(F)C(N)=C1CN  57.7

COC(=O)C1=NCN=C1Cl  0.0
COC1(Cl)OCN=C1C#N  16.1
C=NC(Cl)(C#N)C(=O)OC  16.2
COC1(C#N)OCN=C1Cl  20.6
CO[C@]1(O)C=N[C@@]1(Cl)C#N  41.5